Calculated reactions and barriers (electronic energies, gas phase; products apart; closed-shell steps only)

C[N:1]1COCC[C:2]1(C)[CH3:3]>>C[NH:1]COCC[C:2](C)=[CH2:3]
broken N1–C2, C3–H4; formed N1–H4
activation energy 72.6 ± 0.6 kcal/mol; energy change +16.6 ± 0.6 kcal/mol

C[N:1]1[CH2:2]OCC[C:3]1(C)C>>C/[N:1]=[CH:2]/OCC[CH:3](C)C
broken N1–C3, C2–H4; formed C3–H4
activation energy 82.8 ± 2.1 kcal/mol; energy change -0.2 ± 0.6 kcal/mol

CN1C(C)(C)C[CH2:3][O:2][CH2:1]1>>CN(C(C)(C)C[CH3:3])[CH:1]=[O:2]
broken C1–H4, O2–C3; formed C3–H4
activation energy 93.3 ± 2.1 kcal/mol; energy change -16.2 ± 0.6 kcal/mol

CC1(C)CCO[CH2:3][N:2]1[CH3:1]>>CC(C)(CCO[CH3:3])[N:2]=[CH2:1]
broken C1–H4, N2–C3; formed C3–H4
activation energy 124.1 ± 0.7 kcal/mol; energy change +16.7 ± 0.6 kcal/mol

O[CH:1]1[CH2:2][CH2:3]/[C:4]1=C(\F)Cl>>O[CH:1]=[C:4]=C(F)Cl.[CH2:2]=[CH2:3]
broken C1–C2, C3–C4
activation energy 61.7 ± 0.6 kcal/mol; energy change +37.1 ± 0.6 kcal/mol

F/C(Cl)=C1\C[CH2:3][CH:2]1[OH:1]>>F/C(Cl)=C1\C[CH:3]=[CH:2]1.[OH2:1]
broken O1–C2, C3–H4; formed O1–H4
activation energy 73.5 ± 0.6 kcal/mol; energy change +16.2 ± 0.6 kcal/mol

F/C(Cl)=[C:3]1\CC[CH:2]1[OH:1]>>F/C(Cl)=[CH:3]\CC[CH:2]=[O:1]
broken O1–H4, C2–C3; formed C3–H4
activation energy 75.8 ± 0.6 kcal/mol; energy change -14.7 ± 0.6 kcal/mol

F/C(Cl)=C1\C[CH2:3][CH:2]1[OH:1]>>F/C(Cl)=C(\C[CH3:3])[CH:2]=[O:1]
broken O1–H4, C2–C3; formed C3–H4
activation energy 79.7 ± 0.6 kcal/mol; energy change -18.3 ± 0.6 kcal/mol

F/[C:3](Cl)=[C:2]1\CCC1[OH:1]>>F[C@@H:3](Cl)[C@:2]12CC[C@H]1[O:1]2
broken O1–H4; formed O1–C2, C3–H4
activation energy 79.8 ± 0.6 kcal/mol; energy change +9.9 ± 0.6 kcal/mol

OC1C[CH2:1]/[C:2]1=[C:3](\F)[Cl:4]>>OC1C[CH2:1][C:3](F)=[C:2]1[Cl:4]
broken C1–C2, C3–Cl4; formed C1–C3, C2–Cl4
activation energy 93.5 ± 0.6 kcal/mol; energy change -24.3 ± 0.6 kcal/mol